Lowest calculated barriers found (electronic energies, gas phase; relative to the pair in contact; products in contact; ±0.2 kcal/mol)

**CF.[OH-]**

| product | reaction energy (kcal/mol) | barrier (kcal/mol) | kind |
|---|---|---|---|
| CO.[F-] | -36.2 | 11.2 | substitution at carbon |
| [H][H].[O-]CF | -3.9 | 82.0 |  |